Easiest reactions found, calculated (electronic energies, gas phase; products apart, ions in contact; closed-shell steps only; ±0.6 kcal/mol)

reaction, barrier, reaction energy (kcal/mol)
ON/C=N/C(F)P -> F.ON/C=N/C=P | 46.7 | 9.8
ON/C=N/C(F)P -> O/N=C/NC(F)P | 50.7 | -5.0
ON/C=N/C(F)P -> ONCN1PC1F | 63.6 | 13.8
CC1C=CCN(O)C1 -> CC1C=CCN=C1.O | 62.9 | -23.6
CC1C=CCN(O)C1 -> CC1=C[CH-]C[NH+](O)C1 | 70.8 | 59.2
CC1C=CCN(O)C1 -> C[C@H]1CN2CC[C@@H]1O2 | 74.7 | -4.0
CC1C=CCN(O)C1 -> C[C@H]1C=CCN[C@@H]1O | 83.8 | -34.8
NC1(S)NCC=C1Cl -> NC1=[NH+]CC=C1Cl.[SH-] | 19.8 | 3.0
NC1(S)NCC=C1Cl -> Nc1[nH]ccc1Cl.S | 23.4 | -2.7
NC1(S)NCC=C1Cl -> [NH3+]C1([S-])NCC=C1Cl | 28.7 | 16.1
NC1(S)NCC=C1Cl -> NC1=[NH+]CCC1([S-])Cl | 56.5 | -7.1